Substituent effects on [R]C(=N)CCF, calculated (gas phase, no zero-point energy; products apart; closed-shell steps only; lowest routes found; ±0.5 kcal/mol)

R = methylsulfinyl: CS(=O)C(=N)CCF → CCF.CS(=O)C#N

| R | barrier relative to R = H (kcal/mol) | reaction energy (kcal/mol) |
|---|---|---|
| methylsulfinyl | +1.1 | +20.7 |
| tert-butyl | -3.8 | +3.5 |
| amino | +2.9 | +18.1 |
| H | 0.0 | +7.8 |
| ethynyl | +2.1 | +8.7 |
(R = H: 103.2 kcal/mol)